Isomers by computed energy, kJ/mol (electronic energies, gas phase; best shapes found; machine-learned potential, ±2 kJ/mol)

| isomer | energy |
|---|---|
| N=C/C=C(/Cl)CN | 0 |
| N=C/C(Cl)=C\CN | 4 |
| ClC1=CCNNC1 | 52 |
| C=C(Cl)CCN=N | 84 |
| ClC1=CCN[NH2+][CH-]1 | 244 |

| isomer | energy |
|---|---|
| N[C@H]1C=N[C@H](Cl)C(=O)O1 | 0 |
| N=C/C=N\C(Cl)C(=O)O | 45 |
| NC1C=NC(Cl)=C(O)O1 | 54 |